Hydrogen shift, calculated (gas phase, electronic energies; closed-shell steps only; from a machine-learned potential, ±0.03 eV)

(barrier, reaction energy; eV)
CCC1COC(Br)=C1F → CCC1=C(F)[C-](Br)[OH+]C1: 3.55, 2.81
C=NC1(OC)CNCCO1 → C=NC1(OC)C[NH2+]C[CH-]O1: 3.38, 3.00
CC1=NCC[SiH2]C1C → CC1=[NH+]CC[SiH-]C1C: 3.00, 1.19
CCC1(CF)CCN1[SiH3] → CCC1(CF)[CH-]C[NH+]1[SiH3]: 3.50, 3.01
BrC1=C=NCCN1 → BrC1C#[N+][CH-]CN1: 2.02, 0.45
COCC1=CNCO1 → COCC1=[O+][CH-]NC1: 3.14, 1.85
NOC(=O)C1(F)CNO[SiH2]1 → NOC(=O)C1(F)C[NH2+]O[SiH-]1: 2.48, 1.58
CC1(Cl)NCCN1C=N → CC1(Cl)[NH2+]C[CH-]N1C=N: 3.74, 3.49
C[C@H]1C=C(Cl)O[C@@H]1C → CC1=C[C-](Cl)[OH+]C1C: 3.68, 3.02
OC[C@]1(F)[C@@H](Cl)PNN1P → OCC1(F)C(Cl)[P-]N[NH+]1P: 2.26, 1.95
CN1CCCC1(C)Br → C[NH+]1C[CH-]CC1(C)Br: 3.68, 3.54
CPN1CCC(=O)C1 → CP[NH+]1CC=C([O-])C1: 2.68, 1.92